Isomers, calculated energies in kcal/mol (gas phase, no zero-point energy; best shapes found; machine-learned potential, ±0.6 kcal/mol)

C=C(C)C1NCC1=O < C=C(C)[C@@H]1N2C[C@@]12O < C=C(C)[C@@H]1[NH+]=C[C@@H]1[O-]
0.0, 28.1, 50.6

N[C@@]1(CO)CCC[C@H]1O < CCCC(O)C(=N)CO < NC(CO)CCCC=O
0.0, 8.8, 10.5

CC1CPCN=C1N < CC1CPCNC1=N < CCCPCN=C=N < C=N[C@@H](N)[C@H](C)C=P
0.0, 2.1, 20.8, 34.0

C=NC1=C2C(=O)C(N)=C2BC1 < C=NC1=C[BH2-]C2=C1C(=O)C2=[NH2+] < C=NC1=C[BH2-]C(C=N)=C1C#[O+] < C=NC1=C[BH2-]C([C]N)=C1C#[O+]
0.0, 12.3, 18.3, 30.2

CC[C@@H]1CCC[C@@H]1CCl < CCCC(/C=C\Cl)CC < CCCC(/C=C/Cl)CC < CCCCCC/C=C/Cl
0.0, 15.4, 15.9, 17.1

CC#C[SiH]1CC=C(Cl)N1 < C=C/C(Cl)=N\[SiH2]C#CC < CC1=C2[SiH2]N2C(Cl)=CC1 < CC#C/[SiH]=N\C(Cl)=C/C < CC1=C=[SiH]N=C(Cl)CC1
0.0, 21.2, 29.7, 37.0, 43.3